Calculated reaction path (electronic energies, gas phase; from a machine-learned potential, ±0.4 kcal/mol)

C[C@H]1O[Si@@]1(N)O → C=C[Si](N)(O)O

13
reactant, positions in Å
C 1.83 -0.31 -0.83
C 0.76 -0.58 0.19
O 0.54 0.64 1.13
Si -0.82 0.27 0.32
N -2.19 -0.31 1.09
O -1.39 1.32 -0.77
H 1.92 -1.17 -1.49
H 1.60 0.56 -1.44
H 2.79 -0.15 -0.35
H 0.96 -1.45 0.80
H -2.18 -0.98 1.84
H -3.10 0.06 0.91
H -0.76 1.91 -1.17

13
transition state, 41.7 kcal/mol above the reactant
C 1.51 -0.67 -1.20
C 0.44 -0.96 -0.36
O 0.84 0.81 1.18
Si -0.52 0.46 0.49
N -1.86 -0.11 1.35
O -1.16 1.44 -0.67
H 2.29 -1.39 -1.40
H 1.43 0.18 -1.87
H 1.64 -0.10 -0.09
H 0.54 -1.90 0.19
H -1.77 -0.46 2.28
H -2.78 0.25 1.16
H -0.66 2.24 -0.83

13
product, -30.6 kcal/mol relative to the reactant
C 0.75 -1.10 -1.75
C 0.55 -1.06 -0.43
O 0.94 0.87 1.65
Si -0.10 0.42 0.47
N -1.55 0.23 1.33
O -0.30 1.53 -0.72
H 1.13 -1.98 -2.25
H 0.54 -0.24 -2.38
H 1.87 0.83 1.43
H 0.78 -1.96 0.14
H -1.53 0.00 2.31
H -2.40 -0.06 0.89
H -0.76 2.33 -0.46

Changing bonds at start, saddle and product (Å; atoms numbered as listed): C1–H9 1.09, 1.26, 3.89; C2–O3 1.55, 2.38, 2.86; O3–H9 2.80, 1.76, 0.96